Easiest reactions found, calculated (gas phase, electronic energies; reactants and products apart; closed-shell steps only)

From C=CSC1(C(C)C)CC1=C

| product | barrier (eV) | reaction energy (eV) |
|---|---|---|
| CC(C)C1=C(CCC=S)C1 | 1.59 ± 0.03 | +0.38 ± 0.03 |
| C=C1CC[C@@H]2S[C@]12C(C)C | 1.96 ± 0.09 | -1.85 ± 0.03 |
| CC(C)[C@@]12C=C1C[C@H](C)S2 | 2.09 ± 0.03 | +0.08 ± 0.03 |
| C=C1CC1=C(C)C.CC=S | 2.27 ± 0.03 | +1.14 ± 0.03 |
| C=C=S.CC1=C(C(C)C)C1 | 2.45 ± 0.03 | +1.41 ± 0.03 |
| C=C/C=C(/SC=C)C(C)C | 3.58 ± 0.03 | -0.85 ± 0.03 |

From COC1=C(O)[C@@]2(Cl)OCN[C@@H]12

| product | barrier (eV) | reaction energy (eV) |
|---|---|---|
| C=[NH+]/C=C(OC)/C(O)=C(\[O-])Cl | 1.46 ± 0.03 | +0.27 ± 0.03 |
| CO[C@@H]1C(O)=C(Cl)[C@H]1NC=O | 2.54 ± 0.03 | -0.56 ± 0.04 |
| COC1=C[C@](Cl)(OC=N)[C@H]1O | 3.09 ± 0.04 | +0.11 ± 0.03 |
| COC(=C=O)[C@@H]1NCO[C@H]1Cl | 3.68 ± 0.03 | +0.18 ± 0.03 |

From CC/C=N/C=O.NC=C=NON1NO1

| product | barrier (eV) | reaction energy (eV) |
|---|---|---|
| CC/C=N/C(O)/C(C=N)=N\ON1NO1 | 0.62 ± 0.05 | -1.36 ± 0.04 |

From COCC(C=O)CCC#N

| product | barrier (eV) | reaction energy (eV) |
|---|---|---|
| COC[C@@H]1CC=C=N[C@H]1O | 2.65 ± 0.03 | +2.02 ± 0.03 |
| COC[C@@H]1CC=C=N[C@@H]1O | 2.67 ± 0.03 | +2.10 ± 0.03 |
| C=O.CO/C=C\CCC#N | 3.10 ± 0.03 | +1.21 ± 0.03 |
| COCC1=COC(=N)CC1 | 3.39 ± 0.03 | +0.15 ± 0.03 |
| C=O.COC/C=C\CC#N | 3.43 ± 0.03 | +1.49 ± 0.03 |
| COCC(C=O)CC=C=N | 4.12 ± 0.03 | +1.16 ± 0.03 |
| CO[C@@H]1C(=N)CC[C@H]1C=O | 4.17 ± 0.03 | +0.08 ± 0.03 |

From NOC1=CCP1.O=C1NCC1F

| product | barrier (eV) | reaction energy (eV) |
|---|---|---|
| NOC1=CCPO[C@@]12NC[C@@H]2F | 1.88 ± 0.04 | -1.08 ± 0.04 |
| NOC1(OC2=C(F)CN2)CCP1 | 2.07 ± 0.04 | +0.59 ± 0.04 |

From CS[C@@](Cl)(CN)[C@@H](N)O

| product | barrier (eV) | reaction energy (eV) |
|---|---|---|
| CS/C(=C/N)C(N)O.Cl | 1.59 ± 0.03 | +0.43 ± 0.03 |
| CSC(Cl)(C=O)CN.N | 1.79 ± 0.03 | +0.55 ± 0.03 |
| CSC(Cl)(C=N)CN.O | 2.51 ± 0.03 | +0.68 ± 0.03 |
| C[NH2+]C[C@@]([S-])(Cl)[C@@H](N)O | 3.07 ± 0.03 | +0.49 ± 0.03 |
| CCl.NCC(=S)C(N)O | 3.43 ± 0.03 | +0.88 ± 0.03 |
| CS.NCC(Cl)C(N)=O | 3.45 ± 0.03 | -0.15 ± 0.03 |

From CO.O=C(O)CC(=O)OO

| product | barrier (eV) | reaction energy (eV) |
|---|---|---|
| COC(=O)CC(=O)O.OO | 1.66 ± 0.02 | -0.09 ± 0.02 |

From C=CO/C(N)=N\C(C)(C)S

| product | barrier (eV) | reaction energy (eV) |
|---|---|---|
| C=CO.CC(C)(S)N=C=N | 2.28 ± 0.03 | +0.71 ± 0.03 |

From C=C([SiH3])SC.CC(F)N(N)O

| product | barrier (eV) | reaction energy (eV) |
|---|---|---|
| CS[C@@H]([SiH3])CNN(O)[C@@H](C)F | 2.08 ± 0.03 | -0.76 ± 0.03 |

From C=P(C)(C)C.O=C(CC(F)F)OO

| product | barrier (eV) | reaction energy (eV) |
|---|---|---|
| CP(C)(C)(C)OOC(=O)CC(F)F | -0.43 ± 0.04 | -1.20 ± 0.04 |

From O=C(CCO)OO

| product | barrier (eV) | reaction energy (eV) |
|---|---|---|
| C=C(O)OO.C=O | 2.25 ± 0.01 | +2.09 ± 0.01 |
| OCCC1(O)OO1 | 2.37 ± 0.01 | +0.69 ± 0.01 |
| OOC1(O)CCO1 | 2.55 ± 0.01 | +1.00 ± 0.01 |
| O=C1CCO1.OO | 2.62 ± 0.01 | +1.16 ± 0.01 |
| C=CC(=O)OO.O | 2.75 ± 0.01 | +0.58 ± 0.01 |
| O.O=C1CCOO1 | 3.15 ± 0.01 | +0.27 ± 0.01 |
| OC/C=C(/O)OO | 3.40 ± 0.01 | +1.27 ± 0.01 |
| C=O.CC(=O)OO | 4.15 ± 0.02 | +0.83 ± 0.01 |

From C=NC(O)CCC

| product | barrier (eV) | reaction energy (eV) |
|---|---|---|
| C=N.CCCC=O | 2.00 ± 0.02 | +0.63 ± 0.02 |
| C/N=C/O.C=CC | 2.26 ± 0.02 | +0.60 ± 0.02 |
| C=N/C=C/CC.O | 3.21 ± 0.02 | +0.58 ± 0.02 |
| C=NC=O.CCC | 3.78 ± 0.02 | +0.51 ± 0.02 |